Computed reactions, easiest found (electronic energies, gas phase; products apart, ions in contact)

From CN1OCC1C#N

| product | barrier (kcal/mol) | reaction energy (kcal/mol) | kind |
|---|---|---|---|
| C/N=C\C#N.C=O | 35.8 ± 2.1 | -24.4 ± 0.5 | retro-[2+2] cycloaddition |
| CN1[OH+]C[C-]1C#N | 76.9 ± 0.5 | +73.0 ± 0.5 | hydrogen shift |
| CN(C#N)C1CO1 | 81.6 ± 0.7 | -24.8 ± 0.5 |  |

From N=N/C=N/O

| product | barrier (kcal/mol) | reaction energy (kcal/mol) | kind |
|---|---|---|---|
| N#N.[CH]NO | 36.1 ± 0.3 | -11.2 ± 0.4 | loss of nitrogen |
| ON1C=NN1 | 47.0 ± 0.4 | +29.7 ± 0.4 | ring closure (ring of 4) |
| C#N.N#[NH+].[OH-] | 52.3 ± 2.1 | +40.4 ± 2.0 |  |
| N#CN=N.O | 69.1 ± 0.4 | -17.6 ± 0.3 | loss of water |